Calculated barriers for different R in [R]C=NOC(C)=O (loss of acetic acid) (electronic energies, gas phase; products apart; lowest routes found; machine-learned potential, ±0.6 kcal/mol)

R = cyclopropyl: CC(=O)O/N=C/C1CC1 → CC(=O)O.N#CC1CC1

R,barrier / kcal/mol,reaction energy / kcal/mol
2-thienyl,38,-32
amino,41,-27
dimethylamino,41,-26
mercapto,34,-31
allyl,36,-35
cyclopropyl,36,-34
propynyl,37,-36
trimethylsilyl,22,-44
2-oxopropyl,37,-34
ethyl,35,-36
carboxymethyl,38,-32
H,35,-33
hydroxymethyl,37,-31
chloromethyl,38,-31